Calculated reactions (electronic energies, gas phase; machine-learned potential, ±3 kJ/mol)

product, barrier (kJ/mol)

From CCCSC(C)(O)Br
Br.CCCSC(C)=O	68
Br.C=C(O)SCCC	167
CC(=O)Br.CCCS	182
CCCC(C)(O)SBr	189
CC(O)=S.CCCBr	268
C=CC.CC(O)(S)Br	310